[1,5] shift of a group: 12 computed examples (electronic energies, gas phase; closed-shell steps only; machine-learned potential, ±0.7 kcal/mol)

barrier in kcal/mol
C1=NCC2CCC2=C1>>C1=CN2CC=C1CC2  82
C=C(O)C=C=CS>>C#C/C=C(/O)CS  57
CCC1(NC)CN=NC(S)=N1>>CCN1CC(NC)=NC(S)=N1  47
NC1(F)C=CC(CO)=C1>>NC1=CC=C(CO)C1F  39
C#CC(=C)/N=C(/C)SC>>C#C/C(CC)=N/C(C)=S  75
COC1=C=NC(C)=CC1>>COC1CC#CN=C1C  85
C#CC(=C)/N=C(/C)SC>>C#C/C(CC)=N\C(C)=S  69
N=C1C(CS)=CSC1OCCl>>S=C/C(CS)=C1/NC1OCCl  62
NC1(F)C=CC(CO)=C1>>NC1=CC(CO)=CC1F  39
C=COC#CN=C1NN1>>C=COC1=C=NC(=N)N1  29
CCC1=CN=CC1(C)C>>CCC1(C)C=NC=C1C  45
CCC1=CP(C)CC(C)=N1>>CCC1=NC(C)(C)CP=C1  53